Loss of ammonia: 6 computed examples (gas phase, electronic energies; products apart; closed-shell steps only; ±0.03 eV)

barrier, reaction energy in eV
- CC(N)CN=C=O → C=CCN=C=O.N: 3.13, 0.83
- C=CC(N)(CN)P(C)N → C=C/C(=C\N)P(C)N.N: 3.48, 0.39
- CCC(C)(N)/C(O)=N/OCCl → C=C(CC)/C(O)=N/OCCl.N: 3.28, 0.68
- NC(O)(CC=O)N=C=O → N.O=C=NC(=O)CC=O: 1.62, 0.28
- CCN[SiH2]C1(N)NOCC1=O → CCN[SiH2]C1=NOCC1=O.N: 2.32, -0.08
- N[C@H](O)C[C@H]1C=CO1 → N.O=CCC1C=CO1: 1.64, 0.50